Isomers by computed energy, kJ/mol (gas phase, electronic energies; best shapes found; ±1.4 kJ/mol)

C=C(Cl)C(C)C(C)=O < CC(=O)[C@H]1[C@H](C)[C@@H]1Cl < C[C@@H]1[C@H](Cl)[C@]1(C)C=O < C=C1[C@@H](O)[C@@H](Cl)[C@H]1C < C[C@@H]1[C@H](Cl)[C@@H]2O[C@]12C
0, 20, 52, 76, 119

CC1CCCC(=O)O1 < CCCC(=O)C(C)=O < CC(=O)CCCC=O < CC1(O)CCC=CO1 < CC1=CCCC(O)O1 < C[C@@H]1O[C@H]2CC[C@@H]1O2 < CC(=O)CC/C=C\O < CC(=O)CC/C=C/O < C/C(O)=C/CCC=O < C=C(O)CCCC=O < C/C(O)=C/C/C=C\O
0, 59, 64, 66, 67, 82, 83, 102, 113, 118, 134